Calculated start, saddle point and product (gas phase, electronic energies; ±5 kJ/mol)

CO[C-]1[S+]2OC12N → COC(=S)C(N)=O

Start (Å)
C 1.270 1.367 -1.085
O -0.106 1.003 -0.941
C -0.280 -0.249 -0.517
S -0.123 -1.826 -1.317
O -0.690 -2.192 0.244
C -0.718 -0.832 0.613
N -1.158 -0.409 1.846
H 1.755 0.738 -1.830
H 1.279 2.401 -1.413
H 1.786 1.269 -0.131
H -2.148 -0.547 1.987
H -0.638 -0.804 2.614

Saddle point (Å), 68 kJ/mol above the start
C 1.157 1.288 -1.406
O 0.104 1.008 -0.489
C 0.052 -0.280 -0.134
S 0.500 -1.738 -1.005
O -0.278 -2.189 0.794
C -0.559 -0.899 0.926
N -1.335 -0.434 1.944
H 1.063 0.649 -2.289
H 1.050 2.331 -1.685
H 2.126 1.115 -0.942
H -2.094 0.178 1.698
H -1.551 -1.109 2.657

Product (Å), -240 kJ/mol from the start
C 0.780 1.256 -1.402
O 0.160 0.621 -0.279
C 0.270 -0.707 -0.187
S 1.034 -1.683 -1.224
O -0.316 -2.371 1.431
C -0.438 -1.225 1.068
N -1.203 -0.301 1.697
H 0.345 0.879 -2.326
H 0.584 2.314 -1.277
H 1.846 1.048 -1.402
H -1.192 0.657 1.407
H -1.639 -0.566 2.560

Changing bonds at start, saddle and product (Å; atoms numbered as listed): S4–O5 1.70, 2.01, 3.06; S4–C6 2.25, 2.36, 2.76